Loss of methanol: 10 computed examples (electronic energies, gas phase; closed-shell steps only; machine-learned potential)

barrier in kcal/mol
CO[C@@H](S)[C@@H](C)OCC=O → CC(C=S)OCC=O.CO: 39.8 ± 0.7
COC(O)C1CC1 → CO.O=CC1CC1: 43.5 ± 0.3
COC(C)(O)CSS → CC(=O)CSS.CO: 46.7 ± 0.6
CCC1SCCN1OC → CCC1=NCCS1.CO: 60.2 ± 2.1
C=CC(N)(CN)OC → C=C=C(N)CN.CO: 62.7 ± 0.6
COC(C)(O)CSS → C=C(O)CSS.CO: 67.0 ± 0.6
COCC(C)(O)CO → CC(=O)CCO.CO: 72.2 ± 0.3
COC(O)C1CC1 → CO.OC=C1CC1: 75.8 ± 0.3
C=C(OC)C(C)(N)N → C#CC(C)(N)N.CO: 84.3 ± 0.6
CCC(N)(CO)OC(N)N → CCC(=N)OC(N)N.CO: 94.5 ± 0.7